Lowest calculated barriers found (electronic energies, gas phase; reactants and products apart; from a machine-learned potential)

Reactions of C=CO.CCC(=O)F
* CCC(O)(F)CC=O, barrier 21.4 ± 0.6 kcal/mol, energy change -14.8 ± 0.6 kcal/mol  (addition)
* C=COC(=O)CC.F, barrier 35.5 ± 0.6 kcal/mol, energy change -4.6 ± 0.6 kcal/mol
* C/C=C(\F)OC(C)O, barrier 39.2 ± 0.6 kcal/mol, energy change 3.3 ± 0.6 kcal/mol  (addition)
* C/C=C(/F)OCCO, barrier 54.0 ± 0.6 kcal/mol, energy change 13.3 ± 0.6 kcal/mol  (addition)
* CCC(F)OCC=O, barrier 60.1 ± 0.6 kcal/mol, energy change 0.9 ± 0.6 kcal/mol  (addition)

* * *

Reactions of C=CO.O=C(F)C[SiH3]
* C=COC(O)(F)C[SiH3], barrier 41.1 ± 0.6 kcal/mol, energy change -3.8 ± 0.6 kcal/mol  (addition)
* OCCO/C(F)=C\[SiH3], barrier 51.1 ± 0.6 kcal/mol, energy change 10.0 ± 0.6 kcal/mol  (addition)
* OCCO/C(F)=C/[SiH3], barrier 52.8 ± 0.6 kcal/mol, energy change 11.5 ± 0.6 kcal/mol  (addition)
* O=CCOC(F)C[SiH3], barrier 60.9 ± 0.6 kcal/mol, energy change 2.0 ± 0.6 kcal/mol  (addition)

* * *

Reactions of COCCC(=O)F.O
* COCCC(=O)O.F, barrier 38.4 ± 0.6 kcal/mol, energy change -5.9 ± 0.6 kcal/mol
* COCCC(O)(O)F, barrier 44.1 ± 0.6 kcal/mol, energy change -9.0 ± 0.6 kcal/mol  (addition)

* * *

Reactions of O.O=C(O)CC(=O)F
* F.O=C(O)CC(=O)O, barrier 34.3 ± 0.6 kcal/mol, energy change -7.3 ± 0.6 kcal/mol
* O=C(O)CC(O)(O)F, barrier 37.2 ± 0.6 kcal/mol, energy change -11.3 ± 0.6 kcal/mol  (addition)
* O=C(F)CC(O)(O)O, barrier 39.0 ± 0.6 kcal/mol, energy change -2.1 ± 0.6 kcal/mol  (addition)

* * *

Reactions of O.O=C(F)CO
* F.O=C(O)CO, barrier 33.6 ± 0.4 kcal/mol, energy change -7.2 ± 0.4 kcal/mol
* OCC(O)(O)F, barrier 37.5 ± 0.4 kcal/mol, energy change -7.1 ± 0.4 kcal/mol  (addition)

* * *

Reactions of NCC(=O)F.O
* F.NCC(=O)O, barrier 31.1 ± 0.4 kcal/mol, energy change -5.9 ± 0.4 kcal/mol
* NCC(O)(O)F, barrier 39.5 ± 0.4 kcal/mol, energy change -8.5 ± 0.4 kcal/mol  (addition)

* * *

Reactions of N#Cc1ccc(CC(=O)F)cc1.O
* F.N#Cc1ccc(CC(=O)O)cc1, barrier 33.5 ± 0.9 kcal/mol, energy change -6.3 ± 0.9 kcal/mol
* N=C(O)c1ccc(CC(=O)F)cc1, barrier 55.6 ± 0.9 kcal/mol, energy change -9.4 ± 0.9 kcal/mol  (addition)
* N#CC1=CCC(O)(CC(=O)F)C=C1, barrier 70.9 ± 0.9 kcal/mol, energy change 18.4 ± 0.9 kcal/mol  (addition)
* N#CC1=CC=C(CC(=O)F)CC1O, barrier 71.2 ± 0.9 kcal/mol, energy change 18.7 ± 0.9 kcal/mol  (addition)
* Cc1ccc(C#N)cc1.O=C(O)F, barrier 79.9 ± 0.9 kcal/mol, energy change -2.9 ± 0.9 kcal/mol

* * *

Reactions of COc1ccc(CC(=O)F)cc1.O
* COc1ccc(CC(=O)O)cc1.F, barrier 33.1 ± 0.9 kcal/mol, energy change -5.9 ± 0.9 kcal/mol
* COC1(O)C=CC(CC(=O)F)=CC1, barrier 67.6 ± 0.9 kcal/mol, energy change 16.0 ± 0.9 kcal/mol  (addition)

* * *

Reactions of O.O=C(F)Cc1ccccc1
* F.O=C(O)Cc1ccccc1, barrier 31.5 ± 0.8 kcal/mol, energy change -6.1 ± 0.8 kcal/mol
* OC(O)(F)Cc1ccccc1, barrier 39.1 ± 0.8 kcal/mol, energy change -7.5 ± 0.8 kcal/mol  (addition)
* O=C(F)CC1(O)C=CCC=C1, barrier 73.7 ± 0.8 kcal/mol, energy change 20.9 ± 0.8 kcal/mol  (addition)
* O=C(F)C[C@@H]1C=CC=C[C@H]1O, barrier 75.6 ± 0.8 kcal/mol, energy change 21.1 ± 0.8 kcal/mol  (addition)

* * *

Reactions of O.O=C(F)Cc1ccc(F)cc1
* OC(O)(F)Cc1ccc(F)cc1, barrier 40.9 ± 0.8 kcal/mol, energy change -7.7 ± 0.8 kcal/mol  (addition)
* O=C(F)CC1=CC=C(F)CC1O, barrier 70.6 ± 0.8 kcal/mol, energy change 17.5 ± 0.8 kcal/mol  (addition)
* O=C(F)C[C@@H]1C=CC(F)=C[C@H]1O, barrier 71.1 ± 0.8 kcal/mol, energy change 21.9 ± 0.8 kcal/mol  (addition)
* O=C(F)CC1=CC=C(F)C(O)C1, barrier 73.8 ± 0.8 kcal/mol, energy change 20.6 ± 0.8 kcal/mol  (addition)
* O=C(F)CC1(O)C=CC(F)=CC1, barrier 74.3 ± 0.8 kcal/mol, energy change 18.9 ± 0.8 kcal/mol  (addition)

* * *

Reactions of O.O=C(F)CC1CO1
* F.O=C(O)CC1CO1, barrier 32.7 ± 0.6 kcal/mol, energy change -6.1 ± 0.6 kcal/mol
* OC(O)(F)CC1CO1, barrier 35.4 ± 0.6 kcal/mol, energy change -8.7 ± 0.6 kcal/mol  (addition)
* O=C(F)CC(O)CO, barrier 49.6 ± 0.6 kcal/mol, energy change -28.5 ± 0.6 kcal/mol

* * *

Reactions of O.O=C(F)CCO
* OCCC(O)(O)F, barrier 40.1 ± 0.5 kcal/mol, energy change -6.3 ± 0.5 kcal/mol  (addition)